Isomers by computed energy, kcal/mol (gas phase, electronic energies; best shapes found; machine-learned potential, ±0.6 kcal/mol)

| isomer | energy |
|---|---|
| C[C@@H](O)[C@H]1CCCPC1 | 0.0 |
| CPCCC/C=C(\C)O | 16.4 |
| C=PCCCCC(C)O | 22.2 |